Isomers by computed energy, kJ/mol (gas phase, no zero-point energy; best shapes found; machine-learned potential, ±3 kJ/mol)

isomer,energy
CC(=S)/C=C1/CCOC1=S,0
CC(S)=C=C1CCOC1=S,50
C/C(S)=C/C(=C=S)CC=O,61
C/C(S)=C\C(=C=S)CC=O,66
CC1=C(C2CCOC2=S)S1,103
CC(S)=C=C(C=S)CC=O,112
CCOC(=S)C#CC(C)=S,117
CC(=S)C1=C2CCOC21S,233

isomer,energy
C[C@@H]1C=C(F)[Si@H]1C,0
CC=C=C(F)[SiH2]C,76
C[C@@H]1/C(=C/F)[Si@@H]1C,84
C[SiH2]C(C)C#CF,145